Calculated reactions, lowest barriers found (gas phase, no zero-point energy; relative to the pair in contact; products in contact; ±0.6 kcal/mol)

Reactant: CC(=O)OCCl.O=[N+]=O
Product: CC#[O+].O=[N+]([O-])OCCl
Barrier: 15 kcal/mol
Reaction energy: +4 kcal/mol

Reactant: CC(=O)OCCl.O=[N+]=O
Product: CC#[O+].O=NOOCCl
Barrier: 41 kcal/mol
Reaction energy: +32 kcal/mol

Reactant: CC(=O)OCCl.O=[N+]=O
Product: ClC/[O+]=C1/CO1.O=[NH+][O-]
Barrier: 48 kcal/mol
Reaction energy: +25 kcal/mol

Reactant: CC(=O)OCCl.O=[N+]=O
Product: C[N+](=O)[O-].[O+]#COCCl
Barrier: 52 kcal/mol
Reaction energy: -16 kcal/mol

Reactant: COC(=O)Cc1ccc(Cl)cc1.[O-]O
Product: CO/C([O-])=C/c1ccc(Cl)cc1.OO
Barrier: 4 kcal/mol
Reaction energy: -16 kcal/mol

Reactant: CC(=O)COC(C)=O.[OH-]
Product: CC(=O)OCC(C)([O-])O
Barrier: 5 kcal/mol
Reaction energy: -13 kcal/mol

Reactant: CCCC(=O)OC.[OH-]
Product: O.[CH2-]OC(=O)CCC
Barrier: 8 kcal/mol
Reaction energy: +8 kcal/mol

Reactant: CC(=O)OCc1cccs1.O=[N+]=O
Product: C=C1C=CC=[S+]1.CC(=O)O[N+](=O)[O-]
Barrier: 7 kcal/mol
Reaction energy: +4 kcal/mol

Reactant: CC(=O)OCS.C[S-]
Product: C=C([O-])OCS.CS
Barrier: 14 kcal/mol
Reaction energy: +13 kcal/mol

Reactant: CC(=O)OCS.C[S-]
Product: CSCOC(C)=O.[SH-]
Barrier: 25 kcal/mol
Reaction energy: -9 kcal/mol

Reactant: CC(=O)OCS.C[S-]
Product: CC(=O)O.CSC[S-]
Barrier: 32 kcal/mol
Reaction energy: -23 kcal/mol